Partners for O=C/C=C/CCl: lowest calculated barriers found (gas phase, electronic energies; relative to the pair in contact; products in contact; from a machine-learned potential, ±0.6 kcal/mol)

fluoride: [O-]C(F)/C=C/CCl, barrier 10.6 kcal/mol, ΔE 3.9 kcal/mol
bromide: O=C/C=C/CBr.[Cl-], barrier 13.6 kcal/mol, ΔE 5.4 kcal/mol
azide ion: O=C[C@H]1N=N[N-][C@@H]1CCl, barrier 14.1 kcal/mol, ΔE -2.4 kcal/mol
acetylium: CC(=[OH+])C(C=C=O)CCl, barrier 38.7 kcal/mol, ΔE -10.0 kcal/mol
methanethiolate: C=CC(C=O)SC.[Cl-], barrier 5.3 kcal/mol, ΔE -24.8 kcal/mol
hydroxide: C=C=CC=O.O.[Cl-], barrier 1.9 kcal/mol, ΔE -18.7 kcal/mol